Addition: 15 computed examples (gas phase, no zero-point energy; relative to separate molecules; closed-shell steps only; machine-learned potential)

reaction energy in eV
ClCC1CO1.Oc1ccccc1 → O[C@H]1C=C[C@H]([C@@H](Cl)[C@H]2CO2)C=C1: 0.63 ± 0.04
C#CCC1CO1.C=C/C=C/OC → C#CC[C@@]1([C@H](/C=C\C)OC)CO1: -0.88 ± 0.02
CC(=O)CC1CO1.CC(=O)O → C[C@@](O)(CC(=O)O)C[C@@H]1CO1: -0.58 ± 0.02
C=CC=C.ClC1CO1 → C/C=C\C[C@@H]1O[C@@H]1Cl: -1.10 ± 0.02
C=C1NC1SC.CSCCN=S → C=C1C(SC)N1SNCCSC: -1.28 ± 0.04
C1=CCC=C1.N#CC1CO1 → N#C[C@@H]1O[C@H]1[C@H]1C=CCC1: -1.03 ± 0.03
C=COC.O=CC1CO1 → COC(C)O/C=C1\CO1: -0.02 ± 0.02
C=[O+][O-].[SiH3]C1CO1 → COO[SiH2]C1CO1: -3.47 ± 0.02
C#CC1CO1.C=[N+](C)[O-] → CN(O)CC=C=C1CO1: -0.58 ± 0.03
C#CC1CO1.C1=CCC=C1 → C=C(C1C=CC=C1)C1CO1: -1.74 ± 0.02
C=P.c1coc(C2CO2)c1 → C=P[C@@]1([C@@H]2CO2)CC=CO1: -0.32 ± 0.03
C#CCC1CO1.C=C/C=C/OC → C=C=C[C@@H](/C=C/C[C@@H]1CO1)OC: -0.80 ± 0.02
CSC1CO1.Nc1ccccc1 → N[C@H]1C=C[C@H](CS[C@@H]2CO2)C=C1: 0.83 ± 0.04
S.c1cc(C2CO2)ccn1 → S[C@@H]1CC([C@@H]2CO2)=CC=N1: 0.47 ± 0.03
CC#CC1CO1.CCO → C/C=C(/OCC)C1CO1: -1.29 ± 0.02